Computed reactions, easiest found (gas phase, no zero-point energy; reactants and products apart; closed-shell steps only; machine-learned potential)

reaction, reaction energy, barrier (kJ/mol)
N#CCC1C=COC1>>C=C=N.c1ccoc1  +133 ± 2  251 ± 2
N#CCC1C=COC1>>C/C(=C\C=O)CC#N  -7 ± 2  283 ± 2
N#CCC1C=COC1>>N#CCC/C=C\C=O  +1 ± 2  327 ± 2
N#CCC1C=COC1>>N#CC[C-]1C=C[OH+]C1  +317 ± 2  355 ± 2
N#CCC1C=COC1>>N=C=CC1C=COC1  +115 ± 2  397 ± 2
N#CCC1C=COC1>>C=CC(C=O)CC#N  +11 ± 2  425 ± 9
N#CCC1C=COC1>>C1=C[C@H]2COC[C@H]2N=1  +315 ± 9  450 ± 9
C=CCC(C)(CC)PC>>C=C(CC)PC.C=CC  +87 ± 3  240 ± 3
C=CCC(C)(CC)PC>>C/C=C(\C)PC.C=CC  +79 ± 3  248 ± 3
C=CCC(C)(CC)PC>>C=CC.CC/C(C)=P/C  +78 ± 3  304 ± 9
C=CCC(C)(CC)PC>>CCC(C)(PC)C1CC1  +24 ± 3  315 ± 9
C=CCC(C)(CC)PC>>CCC1(C)CCCP1C  -99 ± 3  339 ± 3
C=CCC(C)(CC)PC>>C.C=CC/C(CC)=P\C  +71 ± 3  364 ± 9
C=CCC(C)(CC)PC>>CC[C@]1(C)C[C@H](C)CP1  -86 ± 3  377 ± 3
N#CC1C=COC1>>N#C[C@H]1C[C@H]1C=O  +18 ± 2  250 ± 2
N#CC1C=COC1>>N#C[C@H]1C[C@@H]1C=O  +11 ± 2  255 ± 2
N#CC1C=COC1>>N#CC1[CH-][O+]=CC1  +199 ± 2  284 ± 2
N#CC1C=COC1>>C/C(C#N)=C\C=O  -13 ± 2  293 ± 2
N#CC1C=COC1>>N#C[C-]1C=C[OH+]C1  +277 ± 2  321 ± 2
CC1=NCN=C1.N=COCO>>Cc1c[nH]cn1.N=COCO  -60 ± 3  119 ± 3
CC1=NCN=C1.N=COCO>>CC1(NCOCO)C=NC=N1  +6 ± 3  182 ± 3
CC1=NCN=C1.N=COCO>>CC1=NCNC1/N=C\OCO  -5 ± 3  222 ± 3